Partners for C/C=C/CC#N: lowest computed barriers found (electronic energies, gas phase; reactants and products apart; closed-shell steps only; from a machine-learned potential, ±0.03 eV)

| partner | products | barrier (eV) | reaction energy (eV) |
|---|---|---|---|
| trimethylphosphine | C.C/C=C/C(C#N)P(C)C | 3.92 | -0.20 |
| 1,3-butadiene | C[C@@H]1CC=CC[C@H]1CC#N | 1.05 | -1.92 |
| 2-methoxybutadiene | COC1=CC[C@@H](CC#N)[C@H](C)C1 | 1.12 | -1.88 |
| cyclopentadiene | CCC(CC#N)C1C=CC=C1 | 1.41 | -0.97 |
| boron trifluoride | C[C@@H](B(F)F)[C@H](F)CC#N | 1.70 | 0.82 |
| 1-methoxybutadiene | CO[C@@H]1C=CC[C@H](CC#N)[C@H]1C | 1.19 | -1.79 |